Isomers, calculated energies in kcal/mol (gas phase, electronic energies; best shapes found; ±0.6 kcal/mol)

| isomer | energy |
|---|---|
| C[C@H]1C[C@H]2C=C[C@@H]1C(=O)C2 | 0 |
| CC(C)C1=CC=CCC1=O | 5 |
| CC(C)C1C=CC=CC1=O | 8 |
| CC(C)/C=C\C=C/C=C=O | 33 |

| isomer | energy |
|---|---|
| NCC(=O)/C(N)=N\N | 0 |
| N=[N+](CN)/C(N)=C/[O-] | 18 |
| N/C=[N+](N)\C(N)=C\[O-] | 27 |
| NCN(N)C(N)=C=O | 28 |
| NCN1NC(O)=C1N | 32 |
| [NH-]C(=C=O)[NH+](N)CN | 68 |

| isomer | energy |
|---|---|
| CCSCCOC(C)=O | 0 |
| CCSCC(O)C(C)=O | 9 |
| CCS/C=C/C(C)(O)O | 14 |
| C=C(O)C(O)CSCC | 20 |
| CCSC[C@H]1O[C@]1(C)O | 27 |

| isomer | energy |
|---|---|
| O[C@H]1CO[C@@H](F)SN1 | 0 |
| O=CSNC(O)CF | 0 |
| C=C(O)NSC(O)F | 4 |
| COC(F)S/N=C\O | 9 |
| NSC(F)OCC=O | 11 |